Substituent effects on [R]CC(CO)COC (loss of formaldehyde), computed (gas phase, no zero-point energy; closed-shell steps only; lowest routes found)

R = cyclopropyl: COCC(CO)CC1CC1 → C=O.COCCCC1CC1

barrier, kcal/mol
COCC(C)CO → C=O.CCCOC: 93.3 ± 0.3
COCC(CO)C[Si](C)(C)C → C=O.COCCC[Si](C)(C)C: 93.9 ± 0.8
COCC(CO)CC(F)F → C=O.COCCCC(F)F: 94.0 ± 0.7
COCC(CO)CC1CC1 → C=O.COCCCC1CC1: 94.1 ± 0.4
COCC(CN)CO → C=O.COCCCN: 94.7 ± 0.6
COCC(CO)Cc1ccc(C#N)cc1 → C=O.COCCCc1ccc(C#N)cc1: 95.4 ± 1.1
COCC(CO)CSC → C=O.COCCCSC: 95.9 ± 0.7
COCC(CO)COC(C)=O → C=O.COCCCOC(C)=O: 96.1 ± 0.5
COCC(CO)CC1CCC1 → C=O.COCCCC1CCC1: 96.5 ± 0.5